Computed activation energies (gas phase, electronic energies; relative to separate molecules; from a machine-learned potential, ±0.5 kcal/mol)

Start: CC1=C(C)C(Cl)O1

| product | barrier (kcal/mol) | kind |
|---|---|---|
| CC(=O)/C(C)=C/Cl | 23.8 | ring opening |
| C=C1OC=C1C.Cl | 55.2 | loss of hydrogen chloride |
| CC1=COC1(C)Cl | 57.2 | [1,3] shift of a group |
| CC#CC.O=CCl | 61.2 | retro-[2+2] cycloaddition |

Start: C/N=c1/ncos1.C=C=C=NCC

| product | barrier (kcal/mol) | kind |
|---|---|---|
| C=C1/C(=N/CC)N(C)C12N=COS2 | 25.3 | [2+2] cycloaddition |